Easiest reactions found, calculated (electronic energies, gas phase; closed-shell steps only)

# O=C1OC(Br)=C2C=C12
1. O=C1C=C=C=C(Br)O1; barrier 274 ± 9 kJ/mol, energy change -75 ± 2 kJ/mol